Isomers, calculated energies in kcal/mol (gas phase, no zero-point energy; best shapes found; machine-learned potential)

O=C1[C@H]2CN[Si@@H]3C[C@H]2C[C@H]13 < C[C@H](C=O)[Si@H]1C=CC=CN1 < C[C@@H]1C(=O)[C@@H]2C=C[Si@H]1NC2 < C=N[Si@@H]1CC=CC(=O)[C@H]1C
0.0, 8.3 ± 0.7, 9.1 ± 0.7, 16.9 ± 0.7

---

CC1NCCN1C < C1CNCCNC1 < C/C=N/CCNC < C=CNCCNC
0.0, 3.5 ± 0.5, 7.7 ± 0.5, 13.5 ± 0.5

---

C=C(C(=O)CC)C(C)C < CC(C)C1(C)CCC1=O < C=C(/C(O)=C/C)C(C)C < CCC1=C(C(C)C)CO1
0.0, 3.7 ± 0.4, 11.0 ± 0.4, 26.9 ± 0.4

---

N=C[C@@H]1CCC[C@@H](N)C1(F)F < N/C=C1/CCCC(N)C1(F)F < N[C@@H]1CCC[C@@]2(CN2)C1(F)F < N=CC(CCCCN)=C(F)F
0.0, 2.3 ± 0.8, 15.9 ± 0.8, 32.0 ± 0.8

---

C[C@@H]1[C@H]2P[C@](C)(P)[C@@]12C < C/C(P)=C(/C)C(C)C=P < CC(=P)[C@@]1(C)[C@H](C)[C@H]1P
0.0, 0.1 ± 0.6, 2.9 ± 0.6

---

C=C(C)/C(CN)=N/CC < CC/N=C1\CNC1(C)C < CCN1CC(C)=C1CN
0.0, 4.5 ± 0.6, 16.0 ± 0.6